Computed barriers for different R in [R]C=CC(=O)OC with hydrogen cyanide (addition) (electronic energies, gas phase; relative to separate molecules; closed-shell steps only; lowest routes found; machine-learned potential, ±0.7 kcal/mol)

R = methoxycarbonyl: C#N.COC(=O)/C=C/C(=O)OC → COC(=O)C=C=C(OC)OC=N

barrier, reaction energy (kcal/mol)
- trifluoromethyl  59.9  36.4
- methoxycarbonyl  60.9  36.0
- mercapto  61.2  38.0
- H  61.8  37.2
- ethyl  61.9  37.2
- propynyl  62.5  38.9
- hydroxy  62.8  35.4